Computed reactions, easiest found (gas phase, electronic energies; machine-learned potential, ±0.4 kcal/mol)

{
 "reactant": "CC(=O)OC[OH+]C(C)(C)C",
 "reactions_kcal_mol": [
  {
   "product": "CC(=O)OC[OH+]CC(C)C",
   "barrier": 32.7,
   "reaction_energy": 7.5
  }
 ]
}